[1,5] hydrogen shift, calculated barrier and reaction energy (gas phase, electronic energies; closed-shell steps only; from a machine-learned potential)

barrier, reaction energy in eV
O=C/C=C\NC(O)O | O/C=C\C=N\C(O)O | 0.36 ± 0.02 | 0.20 ± 0.02
CC(O)=C=C(N)/C=C(\O)CF | C/C(O)=C\C(N)=C/C(=O)CF | 0.45 ± 0.03 | -1.12 ± 0.03
O=N/C(CO)=N\CC(O)S | OCC(/N=C\C(O)S)=N/O | 1.11 ± 0.09 | -0.71 ± 0.09
C=C=C1CCC/C1=N/C | C=CC1=C(N=C)CCC1 | 1.12 ± 0.03 | -0.59 ± 0.03
C=C/C=C\NC | C/C=C\C=N\C | 1.24 ± 0.02 | -0.10 ± 0.02
CC/C(C)=N\C(=O)C=O | C/C=C(C)/N=C(\O)C=O | 1.43 ± 0.03 | 0.28 ± 0.03
CS/C(C=N)=C(/C)C(O)SC | C=C(/C(=C\N)SC)C(O)SC | 1.48 ± 0.03 | 0.10 ± 0.03
C/C(Cl)=N\C(=O)C1CO1 | C=C(Cl)/N=C(\O)C1CO1 | 1.50 ± 0.03 | 0.50 ± 0.03
CC1=NCC2=C1CCCC2 | Cc1[nH]cc2c1CCCC2 | 1.65 ± 0.03 | -0.33 ± 0.03
C=C/C(=N\O)OCCl | C/C=C(\N=O)OCCl | 1.81 ± 0.03 | 0.72 ± 0.09
C=C(O)C1=C(C)N(C)N1C | C=C1/C(=C(\C)O)N(C)N1C | 1.86 ± 0.03 | -0.03 ± 0.03
CCC1=CN=CC(C)N1 | CCC1=NC(C)CN=C1 | 2.00 ± 0.03 | -0.07 ± 0.03
N#C/C=C(/N)NP | N=C=C/C(N)=N/P | 2.12 ± 0.02 | 1.01 ± 0.02
C=C=C1C(=O)[C@H]2O[C@]1(N)[C@@H]2F | C#CC1=C(O)[C@H]2O[C@]1(N)[C@@H]2F | 2.12 ± 0.03 | 0.66 ± 0.03
C/C=C(\CN)CC(N)=S | C=C[C-](C[NH3+])CC(N)=S | 2.13 ± 0.03 | 2.12 ± 0.03
SC1=C=CCN=C1 | SC1=CNCC#C1 | 2.67 ± 0.02 | 0.76 ± 0.02
O=C=C(CO)C1=NN=CNC1 | O=C=C(CO)C1CN=CN=N1 | 2.78 ± 0.04 | 0.85 ± 0.03
O=C=C(CO)C1=NN=CNC1 | O=C=C(CO)C1=CNCN=N1 | 2.92 ± 0.04 | 0.55 ± 0.03
C=C/C(Cl)=C(/C)O | C=C(O)/C(Cl)=C\C | 2.98 ± 0.02 | 0.10 ± 0.02
CC(C)C=C=C=N | CC(C)=CC#CN | 3.02 ± 0.02 | -0.25 ± 0.02
CCC1(CCl)CCC=NC1=O | CCC1(CCl)CC=CN=C1O | 3.41 ± 0.03 | 0.03 ± 0.03
CC=C=C(C)/C(F)=C/C | C=C/C(F)=C(C)/C=C\C | 3.41 ± 0.03 | -0.40 ± 0.03
CC/N=C(\Br)C=O | C/C=N\C(Br)=C\O | 3.99 ± 0.02 | 0.42 ± 0.02